Calculated reaction energies (gas phase, electronic energies; products apart; closed-shell steps only)

# CC[C@H]1CN[C@H](N)C[C@H]1C

| product | reaction energy (kcal/mol) | kind |
|---|---|---|
| CCC(CNC=N)C(C)C | +7.9 ± 0.7 |  |

# CC1NC(=O)C(F)=NS1

| product | reaction energy (kcal/mol) | kind |
|---|---|---|
| CC1N=C(O)C(F)=NS1 | +7.9 ± 0.6 | [1,3] hydrogen shift |
| C/C=S1#[N+]C(F)=C([O-])N\1 | +46.0 ± 0.6 | [1,2] shift of a group |
| C/C=N\C(=O)/C(F)=N\S | +23.2 ± 0.6 |  |
| C.O=c1ncsnc1F | +19.7 ± 0.6 | loss of methane |

# CNC1CN=N1

| product | reaction energy (kcal/mol) | kind |
|---|---|---|
| C=N/N=C/NC | -20.7 ± 0.4 | ring opening |
| C=CNC.N#N | -59.9 ± 0.4 | retro-[2+2] cycloaddition |
| C=N/N=C\NC | -20.0 ± 0.4 | ring opening |

# C[SiH2]/C(C=S)=C1\C(F)N1O

| product | reaction energy (kcal/mol) | kind |
|---|---|---|
| C[SiH2]C(=C/S)/C(=C\F)N=O | -16.7 ± 0.7 |  |
| C[SiH]1SC=C1/C(CF)=N\O | -62.9 ± 0.7 |  |
| C[SiH2]/C(=C/SO)C1=NC1F | -35.7 ± 0.7 | [1,5] shift of a group |

# CCC(C)(SN)C(C)C

| product | reaction energy (kcal/mol) | kind |
|---|---|---|
| C=C(CC)C(C)C.[NH3+][S-] | +39.0 ± 0.6 |  |
| CC(C)C(C)(C)CSN | +1.2 ± 0.6 |  |

# C=CCC1=C(CO)C(C)PO1

| product | reaction energy (kcal/mol) | kind |
|---|---|---|
| C=CCC1=[O+][P-][C@H](C)[C@H]1CO | +30.9 ± 2.1 | hydrogen shift |
| C=C/C=C1/OPC(C)C1=C.O | +7.7 ± 0.8 | loss of water |
| CC1POC2=C1COCCC2 | -10.0 ± 0.8 |  |
| C=CC[C@H]1OP2[C@H](C)[C@]12CO | +14.0 ± 0.8 |  |
| C#C.C=C1OP[C@H](C)[C@@H]1CO | +40.8 ± 0.8 | loss of acetylene |
| C=CCC1=CC(C)PO1.C=O | +19.7 ± 0.8 | loss of formaldehyde |